Calculated reaction energies (gas phase, no zero-point energy; relative to separate molecules; ±0.8 kcal/mol)

Reactions of CCCC([SiH3])(S)C(=S)SC

| product | reaction energy (kcal/mol) |
|---|---|
| CCC/C(S[SiH3])=C(/S)SC | -7.3 |
| CCCC([SiH2]S)C(=S)SC | -29.5 |
| CCCC(=S)[SiH2]C(S)SC | 2.0 |


Reactions of C=CC=C.CC(=O)OC(=O)C[SiH3]

| product | reaction energy (kcal/mol) |
|---|---|
| C=CCCO/C(=C\[SiH3])OC(C)=O | 5.8 |
| C=CCCOC(=C)OC(=O)C[SiH3] | 7.4 |
| C=CCCC([SiH3])C(=O)OC(C)=O | -20.8 |


Reactions of C=CC=C.CC(=O)OC(=O)CS

| product | reaction energy (kcal/mol) |
|---|---|
| CC1(OC(=O)CS)CC=CCO1 | -17.9 |
| C=CC(C)O/C(=C\S)OC(C)=O | 4.6 |
| C=CC(CC(=O)CS)OC(C)=O | -15.6 |
| C=CCCOC(=C)OC(=O)CS | 8.6 |
| C=C=CCC(C)(O)OC(=O)CS | 1.5 |